Calculated reactions (gas phase, no zero-point energy; relative to separate molecules; closed-shell steps only; from a machine-learned potential)

reaction, barrier (kJ/mol)
C1C2=C1SSS2.CC#CN(C)O>>C=C=C(N(C)O)[C@]12C[C@H]1SSS2  45 ± 4
C=CC[Si@H](C=C)[C@H](O)CC>>C=CCC/C=[SiH]/C(O)CC  208 ± 3
C=CC[Si@H](C=C)[C@H](O)CC>>C=CC[Si@@H]1[C@@H](C)O[C@@H]1CC  286 ± 3
C=CC[Si@H](C=C)[C@H](O)CC>>C=CC/[Si](C=C)=C/CC.O  290 ± 3
C=CC[Si@H](C=C)[C@H](O)CC>>C=CC[SiH](C=C)C=O.CC  373 ± 3
C=CC[Si@H](C=C)[C@H](O)CC>>CC[C@@H](O)[Si@H]1C=CCCC1  430 ± 3
N#Cc1ccc(-c2ccno2)cc1>>N#Cc1ccc(C(=O)C=C=N)cc1  255 ± 4
N#CCOC#N.S=C1CN=CS1>>N#CCOC(=N)Sc1cncs1  58 ± 4
N#CCOC#N.S=C1CN=CS1>>N#COCC(=N)Sc1cncs1  66 ± 4
BNC(O)CC(=O)F>>O[C@H]1C[C@@H](F)OBN1  151 ± 2
BNC(O)CC(=O)F>>O=CCC(O)NBF  153 ± 2
BNC(O)CC(=O)F>>BNC=O.C=C(O)F  175 ± 2
BNC(O)CC(=O)F>>BNC1CC(=O)O1.F  200 ± 2
BNC(O)CC(=O)F>>BN/C=C/C(=O)F.O  248 ± 2
BNC(O)CC(=O)F>>BN1C(=O)CC1O.F  251 ± 2
BNC(O)CC(=O)F>>BN=CCC(=O)F.O  261 ± 2
BNC(O)CC(=O)F>>B/N=C\CC(=O)F.O  284 ± 2
BNC(O)CC(=O)F>>B/N=C\O.CC(=O)F  317 ± 2
CP(C)c1cc(F)on1>>CP(C)N=C=CC(=O)F  106 ± 3
CCNCC=O.O=C1N=CCN1>>CCNC[C@H]1OC2=N[C@@H](CN2)O1  230 ± 4
C[C@H](N)[Si@@H](C)N>>C=C[SiH](C)N.N  289 ± 2
C[C@H](N)[Si@@H](C)N>>C.C[C@@H]1N[Si@H]1N  310 ± 2
C[C@H](N)[Si@@H](C)N>>CCN.C[SiH]=N  343 ± 2
C[C@H](N)[Si@@H](C)N>>C.CC(N)[SiH]=N  345 ± 2
C[C@H](N)[Si@@H](C)N>>C=[SiH]N.CCN  369 ± 2
C[C@H]1C[C@@H](C)N1OC#N>>CC1=NC(C)C1.N=C=O  79 ± 3
NCc1cc(CF)on1>>NCN=C=CC(=O)CF  197 ± 3
NCc1cc(CF)on1>>NC/C(C=C=CF)=N/O  432 ± 3
CC(C)[Si@H](N[C@H](C)N)[C@H](C)F>>CC[Si@](F)(N[C@H](C)N)C(C)C  183 ± 3
CC(C)[Si@H](N[C@H](C)N)[C@H](C)F>>C/C=N/[Si@@H](C(C)C)[C@H](C)F.N  200 ± 3
CC(C)[Si@H](N[C@H](C)N)[C@H](C)F>>C=CN[Si@@H](C(C)C)[C@H](C)F.N  305 ± 3
CC(C)[Si@H](N[C@H](C)N)[C@H](C)F>>C/C=[Si](/NC(C)N)C(C)C.F  322 ± 3
C[C@H]1C(F)=NC[C@H]1C>>C.CC1C=NC(F)=C1  346 ± 2
C[C@H]1C(F)=NC[C@H]1C>>C[C@@H]1CN2[C@H](F)[C@@]12C  355 ± 9
C[C@H]1C(F)=NC[C@H]1C>>C[C@@H]1CN[C@]2(F)C[C@H]12  406 ± 9
C[C@H]1C(F)=NC[C@H]1C>>C=N/C(F)=C(/C)CC  410 ± 2
C[C@H]1C(F)=NC[C@H]1C>>CC1=C=NCC1C.F  449 ± 2